C=CO with 30 partners: lowest calculated barriers found (electronic energies, gas phase; reactants and products apart; machine-learned potential, ±0.5 kcal/mol)

| partner | products | barrier (kcal/mol) | reaction energy (kcal/mol) |
|---|---|---|---|
| ethanol | CCOC(C)O | 47 | -24 |
| ozone | OC1COOO1 | 3 | -59 |
| pyrrole | O[C@@H]1C[C@H]2C=C[C@@H]1N2 | 32 | -4 |
| formonitrile oxide | OC1CC=NO1 | 12 | -50 |
| boron trifluoride | C=COB(F)F.F | 21 | 5 |
| hydrogen fluoride | CC(O)F | 37 | -21 |
| aniline | NC1=C[C@@H]2C=C[C@H]1C[C@H]2O | 39 | 3 |
| performic acid | O=CCC(O)OO | 22 | -14 |
| hydrogen bromide | CC(O)Br | 20 | -22 |
| methyl vinyl ether | COC(C)CC=O | 26 | -30 |
| hydrazoic acid | CC(O)N=[N+]=[N-] | 21 | -22 |
| isoprene | CC1=CCC(O)CC1 | 27 | -42 |
| vinyl alcohol | CC(O)CC=O | 27 | -34 |
| methyl hydroperoxide | COC(O)CO | 28 | -80 |
| methylenetrimethylphosphorane | C=COP(C)(C)(C)C | -7 | -25 |
| pyridine | O=CCC1C=CC=CN1 | 22 | -1 |
| hydrogen sulfide | CC(O)S | 41 | -21 |
| acetic acid | CC(=O)OC(C)O | 26 | -23 |
| cyclopentadiene | O[C@@H]1C[C@H]2C=C[C@@H]1C2 | 24 | -26 |
| nitric acid | CC=O.O=[N+]([O-])O | 10 | -9 |
| methanethiol | CSC(C)O | 40 | -24 |
| hydroxyborane | OBCCO | 16 | -33 |
| phosphine | CC(O)P | 45 | -21 |
| 2-methoxybutadiene | C=C(CCCC=O)OC | 28 | -29 |
| phenol | C[C@@H](O)[C@H]1C=CC=CC1=O | 29 | -7 |
| 1-methoxybutadiene | CO/C=C\C(C)CC=O | 28 | -29 |
| silane | C=CO[SiH3].[H][H] | 42 | -15 |
| water | CC(O)O | 51 | -20 |
| nitrone | CN1CCC(O)O1 | 12 | -36 |
| phosphaethene | CPCC=O | 8 | -39 |